Easiest reactions found, calculated (gas phase, electronic energies; products apart; machine-learned potential, ±0.8 kcal/mol)

# C=CCC(=O)CC(=O)S(C)(=O)=O

| product | barrier (kcal/mol) | reaction energy (kcal/mol) |
|---|---|---|
| C=CC.CS(=O)(=O)C(=O)C=C=O | 48.8 | 19.0 |
| C=CCC1(O)CC(=O)S(=C)(=O)O1 | 51.2 | 42.1 |
| C=C/C=C(/O)CC(=O)S(C)(=O)=O | 55.4 | 5.1 |
| C=CC/C(O)=C/C(=O)S(C)(=O)=O | 56.7 | -4.7 |
| C=CCC(=O)CC(=O)S(=C)(=O)O | 64.3 | 42.6 |
| C=CCC(=O)CC1(O)CS1(=O)=O | 64.4 | 24.0 |


# O=C(CC(=O)c1ccco1)B(O)O

| product | barrier (kcal/mol) | reaction energy (kcal/mol) |
|---|---|---|
| O=C1CC(O)(c2ccco2)OB1O | 45.0 | 8.1 |
| O=C1CC(=O)B(O)O1.c1ccoc1 | 71.6 | 15.4 |
| O=C(B(O)O)[C@@H]1C(=O)[C@]12C=CCO2 | 83.4 | 50.5 |
| O=C=CC(=O)B(O)O.c1ccoc1 | 83.8 | 24.5 |
| O=CC=C=CC(=O)CC(=O)B(O)O | 92.5 | 34.3 |


# NC(=O)CC(=O)C(F)(F)F

| product | barrier (kcal/mol) | reaction energy (kcal/mol) |
|---|---|---|
| C=C(O)C(F)(F)F.N=C=O | 44.3 | 22.7 |
| N=C(O)CC(=O)C(F)(F)F | 49.5 | 14.2 |
| C=C=O.NC(=O)C(F)(F)F | 62.5 | 26.1 |
| NC(=O)/C=C(/O)C(F)(F)F | 69.2 | 10.1 |
| N.O=C=CC(=O)C(F)(F)F | 70.0 | 31.5 |
| CC(=O)C(F)(F)F.N=C=O | 79.8 | 13.7 |